Loss of hydrogen fluoride: 6 computed examples (gas phase, electronic energies; products apart; closed-shell steps only; from a machine-learned potential, ±0.6 kcal/mol)

(barrier, reaction energy; kcal/mol)
COC(=O)CC(F)Cl | COC(=O)/C=C/Cl.F | 63 | 13
C=CCC(C)F | C=C/C=C/C.F | 58 | 11
FCC(F)Cc1ccc(Cl)cc1 | F.F/C=C\Cc1ccc(Cl)cc1 | 66 | 14
C=CC(C)/N=C(/C)F | CC1=NC(C)C=C1.F | 67 | -6
F[C@@H](C[C@H]1CO1)Oc1ccccc1 | C(=C\C1CO1)/Oc1ccccc1.F | 57 | 20
C[C@@H]1C[C@@](F)(CCO)[C@H]1N | C[C@@H]1C=C(CCO)[C@H]1N.F | 62 | 23